Ring closure (ring of 4), calculated barrier and reaction energy (gas phase, electronic energies; closed-shell steps only; machine-learned potential)

barrier, reaction energy in kcal/mol
C=C(O)C(C)(N)SC(=S)Cl → C=C(O)[C@]1(C)[NH2+][C@]([S-])(Cl)S1: 33.1 ± 0.7, +27.0 ± 0.7
C=C/C(C=S)=N\CC → C=CC1=CSN1CC: 35.6 ± 2.1, +11.7 ± 0.6
CC/C(C=O)=C(\N)CF → CCC1=COC1(N)CF: 36.9 ± 0.6, +25.7 ± 0.6
C=NC(=C)COCC → CCOCC1=NCC1: 38.4 ± 0.6, +2.0 ± 0.6
C=C(C)C(=N)C(C)F → CC1=C(C(C)F)NC1: 50.2 ± 0.6, +17.5 ± 0.6
C=C/C=C(\Cl)C(C)(O)CO → C[C@](O)(CO)[C@@]1(Cl)C=CC1: 55.0 ± 0.7, +11.2 ± 0.7
C/C=C(O)\C=C(\C)O → C[C@H]1C(O)=C[C@]1(C)O: 55.9 ± 0.3, +14.0 ± 0.3
C=C(CC)/C(CC)=N\C → CCC1=C(CC)N(C)C1: 58.1 ± 0.7, +14.1 ± 0.6
C=C(C=N)C(N)(SC)SS → CSC(N)(SS)C1=CNC1: 59.4 ± 0.7, +18.7 ± 0.7
C=Cc1cc(N)no1 → NC1=NOC2=CCC21: 64.3 ± 0.6, +46.5 ± 0.6
C=C(C)c1ccno1 → CC1=C2ON=CC2C1: 65.8 ± 0.6, +48.2 ± 0.6
C=C1C=C(Cl)C1=S → ClC1=C2SCC2=C1: 81.8 ± 2.1, +70.3 ± 0.5